CSC(=O)CC#N with 10 partners: lowest computed barriers found (electronic energies, gas phase; relative to separate molecules; products in contact; ±0.8 kcal/mol)

phenol: CSC(=O)CC(=N)C1C=CC=CC1=O, barrier 30.1 kcal/mol, ΔE 9.8 kcal/mol
pyrrole: C1=CC[NH+]=C1.CS/C([O-])=C/C#N, barrier 35.5 kcal/mol, ΔE 26.2 kcal/mol
1,3-butadiene: CSC1(CC#N)CC=CCO1, barrier 32.3 kcal/mol, ΔE -16.8 kcal/mol
methanethiol: CSC(O)(CC#N)SC, barrier 39.1 kcal/mol, ΔE -3.2 kcal/mol
acetic acid: CSC(O)(CC#N)OC(C)=O, barrier 14.6 kcal/mol, ΔE 0.3 kcal/mol
hydrogen fluoride: CSC(O)(F)CC#N, barrier 36.2 kcal/mol, ΔE -0.6 kcal/mol
hydrogen chloride: CSC(O)(Cl)CC#N, barrier 25.6 kcal/mol, ΔE 2.3 kcal/mol
formonitrile oxide: CS/C=N\OC(=O)CC#N, barrier 17.9 kcal/mol, ΔE -32.2 kcal/mol
N,N-dimethylvinylamine: CSC(=O)C=C=NC(C)N(C)C, barrier 16.6 kcal/mol, ΔE -1.2 kcal/mol
boron trifluoride: CSC(=O)C/C(F)=N/B(F)F, barrier 34.5 kcal/mol, ΔE 12.1 kcal/mol